Lowest calculated barriers found (gas phase, electronic energies; products apart; ±0.6 kcal/mol)

From C[C@]1(C=N)N([SiH3])[C@@]1(C)O
- CC(=O)C(C)(C=N)N[SiH3]: barrier 41.6 kcal/mol, energy change -17.9 kcal/mol
- CC(=O)N([SiH3])C(C)C=N: barrier 42.8 kcal/mol, energy change -26.1 kcal/mol
- C.CC1(C=N)C(=O)N1[SiH3]: barrier 91.8 kcal/mol, energy change 13.7 kcal/mol